Calculated relative energies of isomers, eV (gas phase, no zero-point energy; best shapes found; ±0.03 eV)

isomer,energy
C[C@@H]1C=C[C@@](C=O)(CF)C1,0.00
C=CC(C=O)(/C=C/C)CF,0.88
C[C@@H]1C[C@@H]2[C@H]1[C@@]2(C=O)CF,1.28
C=C[C@@H]1[C@H](O)[C@]1(C=C)CF,1.57